Computed activation energies (electronic energies, gas phase)

C=CNSC(=C=NOC)C=C
  C=CNSC(C#N)(C=C)OC   barrier 18.1 ± 2.1 kcal/mol  ([1,3] shift of a group)
  C=CC(=S)/C(CC=N)=N\OC   barrier 19.9 ± 0.8 kcal/mol  ([3,3] sigmatropic shift)
  C=CC(=S)/C(CC=N)=N/OC   barrier 23.8 ± 0.8 kcal/mol  ([3,3] sigmatropic shift)
  CON=C=C1SN=CCC1C   barrier 44.6 ± 0.8 kcal/mol

* * *

FC(=S)C(=S)NP
  N=C(SP)C(F)=S   barrier 28.8 ± 0.5 kcal/mol  ([1,3] shift of a group)
  FC(=S)/C(S)=N\P   barrier 41.4 ± 0.5 kcal/mol  ([1,3] hydrogen shift)
  FC1(S)PNC1=S   barrier 50.1 ± 0.5 kcal/mol
  F/C([S-])=C(\S)[NH+]=P   barrier 53.5 ± 2.1 kcal/mol  ([1,4] hydrogen shift)
  F.P=[NH+]C([S-])=C=S   barrier 61.7 ± 0.5 kcal/mol  (loss of hydrogen fluoride)
  Fc1[s+][pH]nc1[S-].[H][H]   barrier 71.4 ± 0.5 kcal/mol  (loss of hydrogen)
  FPNC(=S)C=S   barrier 71.5 ± 0.6 kcal/mol